Calculated reactions and barriers (gas phase, no zero-point energy; products apart; closed-shell steps only)

CO[CH:1]1C(=S)[CH2:2]1>>C/[O+]=[CH:1]\C([S-])=[CH2:2]
broken C1–C2
Ea = 10 ± 1 kcal/mol; ΔE = 6 ± 2 kcal/mol

CO[CH:1]1[CH2:2][C:3]1=S>>CO[C:1](=[CH2:2])[CH:3]=S
broken C1–H4, C2–C3; formed C3–H4
Ea = 50 ± 1 kcal/mol; ΔE = -24 ± 1 kcal/mol

C1C(=[S:4])[CH:3]1[O:2][CH3:1]>>C1C([SH:4])=[CH:3]1.[CH2:1]=[O:2]
broken C1–H5, O2–C3; formed S4–H5
Ea = 58 ± 1 kcal/mol; ΔE = 23 ± 1 kcal/mol

CC#CCOC(=N)CS(=O)([CH3:1])=[O:2]>>CC#CCOC(=N)CS(=O)(=[CH2:1])[OH:2]
broken C1–H3; formed O2–H3
Ea = 67 ± 1 kcal/mol; ΔE = 45 ± 1 kcal/mol

CC#CCO[C:1](=[NH:2])[CH2:3]S(C)(=O)=[O:4]>>CC#CCO[C:1]#[N:2].CS(=O)(=[CH2:3])[OH:4]
broken C1–C3, N2–H5; formed O4–H5
Ea = 70 ± 1 kcal/mol; ΔE = 73 ± 1 kcal/mol

CC#C[CH2:1][O:2][C:3](=N)CS(C)(=O)=O>>CC#C[CH:1]=[O:2].CS(=O)(=O)C[CH:3]=N
broken C1–H4, O2–C3; formed C3–H4
Ea = 93 ± 1 kcal/mol; ΔE = 20 ± 1 kcal/mol

C[C@@H](O)[P:2](C(O)=[CH2:1])[C@H:3](CO)[OH:4]>>CC(O)/[P:2]=C(/O)[CH3:1].OC[CH:3]=[O:4]
broken P2–C3, O4–H5; formed C1–H5
Ea = 42 ± 1 kcal/mol; ΔE = 19 ± 1 kcal/mol

OC[C@H](O)[P:2](C(O)=[CH2:1])[C@H:3](O)[CH3:4]>>OCC(O)/[P:2]=C(\O)[CH3:1].O[CH:3]=[CH2:4]
broken P2–C3, C4–H5; formed C1–H5
Ea = 58 ± 1 kcal/mol; ΔE = 21 ± 1 kcal/mol

C=C(O)P([C@@H](C)O)[C@@H:1](O)[CH2:2][OH:3]>>C=C(O)P(C(C)O)[C:1](O)=[CH2:2].[OH2:3]
broken C1–H4, C2–O3; formed O3–H4
Ea = 76 ± 1 kcal/mol; ΔE = 14 ± 1 kcal/mol

C=C(O)P([C@@H](C)O)[C@@H:1](O)[CH2:2][OH:3]>>C=C(O)P(C(C)O)[CH2:1]O.[CH2:2]=[O:3]
broken C1–C2, O3–H4; formed C1–H4
Ea = 103 ± 1 kcal/mol; ΔE = 25 ± 1 kcal/mol

C=C(O)P([C@H](C)O)[C@H:1]([OH:2])[CH2:3]O>>C=C(O)P(C(C)O)[CH:1]=[O:2].O[CH3:3]
broken C1–C3, O2–H4; formed C3–H4
Ea = 110 ± 1 kcal/mol; ΔE = 24 ± 1 kcal/mol

CO[P:1]([C:2](=O)CN)[C:3](C)(N)[Cl:4]>>CO[P:1]([C:3](C)(N)[C:2](=O)CN)[Cl:4]
broken P1–C2, C3–Cl4; formed P1–Cl4, C2–C3
Ea = 20 ± 1 kcal/mol; ΔE = -23 ± 1 kcal/mol

CO[P:1](C(CN)=[O:2])[C:3](C)(Cl)[NH2:4]>>CO/[P:1]=C(\CN)[OH:2].C[C:3](Cl)=[NH:4]
broken P1–C3, N4–H5; formed O2–H5
Ea = 39 ± 1 kcal/mol; ΔE = 26 ± 1 kcal/mol

COP(C(=[O:1])[CH2:2]N)C(C)(N)Cl>>COP(/C([OH:1])=[CH:2]/N)C(C)(N)Cl
broken C2–H3; formed O1–H3
Ea = 76 ± 1 kcal/mol; ΔE = -6 ± 1 kcal/mol

CO[P:1](C(C)(Cl)[NH2:3])[C:2](=O)CN>>CO[P:1]1C(C)(Cl)[NH:3]1.NC[CH:2]=O
broken P1–C2, N3–H4; formed P1–N3, C2–H4
Ea = 85 ± 1 kcal/mol; ΔE = 24 ± 1 kcal/mol

O/[CH:2]=C\C#C/C(Cl)=C\[OH:1]>>O[CH2:2]C=C=C=C(Cl)C=[O:1]
broken O1–H3; formed C2–H3
Ea = 57 ± 1 kcal/mol; ΔE = 12 ± 1 kcal/mol

CC([O:2][CH2:1]c1cccc[cH:4]1)=[NH:3]>>CC(=[O:2])[NH:3][CH:4]1C=CC=CC1=[CH2:1]
broken C1–O2; formed N3–C4
Ea = 54 ± 1 kcal/mol; ΔE = 13 ± 1 kcal/mol

C[C:2]([O:1]Cc1ccccc1)=[NH:3]>>C[C:2]#[N:3].c1ccc(C[OH:1])cc1
broken O1–C2, N3–H4; formed O1–H4
Ea = 64 ± 1 kcal/mol; ΔE = 11 ± 1 kcal/mol

c1ccc(COC(=[NH:1])[CH3:2])cc1>>c1ccc(COC([NH2:1])=[CH2:2])cc1
broken C2–H3; formed N1–H3
Ea = 72 ± 1 kcal/mol; ΔE = 12 ± 1 kcal/mol

N=[C:2]([O:1]Cc1ccccc1)[CH3:3]>>N=[C:2]=[CH2:3].c1ccc(C[OH:1])cc1
broken O1–C2, C3–H4; formed O1–H4
Ea = 81 ± 1 kcal/mol; ΔE = 39 ± 1 kcal/mol

c1ccc(CO[C:1](=[NH:2])[CH3:3])cc1>>[CH4:3].c1ccc(CO[C:1]#[N:2])cc1
broken C1–C3, N2–H4; formed C3–H4
Ea = 107 ± 1 kcal/mol; ΔE = 25 ± 1 kcal/mol

C=C[C@](Cl)(NC)[C@@H:1]1[O:2][C@H:3]1N=[NH:4]>>C=CC(Cl)(NC)[C:1](=[O:2])/[CH:3]=N\[NH2:4]
broken C1–H5, O2–C3; formed N4–H5
Ea = 40 ± 1 kcal/mol; ΔE = -32 ± 1 kcal/mol

C=C[C@](Cl)(NC)[C@@H]1O[C@H:1]1N=[NH:2]>>C=C[C@](Cl)(NC)[C@@H]1O/[C:1]1=N/[NH2:2]
broken C1–H3; formed N2–H3
Ea = 69 ± 1 kcal/mol; ΔE = 4 ± 1 kcal/mol

C[C:1](C)(C(N)CN)[CH2:2][OH:3]>>C[CH:1](C)C(N)CN.[CH2:2]=[O:3]
broken C1–C2, O3–H4; formed C1–H4
Ea = 96 ± 1 kcal/mol; ΔE = 23 ± 1 kcal/mol

CC(C)(C(N)[CH2:3]N)[CH2:1][OH:2]>>CC(C)(C(N)[C:3]N)[CH3:1].[OH2:2]
broken C1–O2, C3–H4, C3–H5; formed C1–H4, O2–H5
Ea = 105 ± 1 kcal/mol; ΔE = 39 ± 1 kcal/mol

C[C:1](C)(CO)[CH:2](CN)[NH2:3]>>C[CH:1](C)CO.NC[CH:2]=[NH:3]
broken C1–C2, N3–H4; formed C1–H4
Ea = 107 ± 1 kcal/mol; ΔE = 22 ± 1 kcal/mol

CC(C)(CO)[CH:1](N)[CH2:2][NH2:3]>>CC(C)(CO)[CH2:1]N.[CH2:2]=[NH:3]
broken C1–C2, N3–H4; formed C1–H4
Ea = 107 ± 1 kcal/mol; ΔE = 23 ± 1 kcal/mol